Calculated reactions, lowest barriers found (gas phase, no zero-point energy; reactants and products apart; machine-learned potential, ±2 kJ/mol)

Reactions of C=C=C(O)[SiH3].CPCC1=CC1
1. C#C[C@@](O)([SiH3])[C@H]1C[C@@H]1CPC; ΔE = -181 kJ/mol; activation energy 98 kJ/mol  (addition)

Reactions of COC#CC1(Cl)CN1
1. COC#CC1=NC1.Cl; ΔE = 75 kJ/mol; activation energy 155 kJ/mol  (loss of hydrogen chloride)
2. C/N=C(\Cl)C#COC; ΔE = -75 kJ/mol; activation energy 264 kJ/mol
3. COC=C=C(Cl)C=N; ΔE = -113 kJ/mol; activation energy 299 kJ/mol